[1,3] hydrogen shift, calculated (gas phase, no zero-point energy; closed-shell steps only; ±0.6 kcal/mol)

reaction energy in kcal/mol
CC#CCC(=O)C(=O)CC(C)=O>>CC#C/C=C(/O)C(=O)CC(C)=O  -1
NCC1=NNC(N=O)C1>>N/C=C1\CC(N=O)NN1  12
C/C=C(/CO)C(=O)CO>>C/C=C(CO)\C(O)=C/O  12
C=C(C)CC(=O)C(=O)COC(C)=O>>C=C(C)/C=C(\O)C(=O)COC(C)=O  -2
N#CCC(=O)C(=O)CC(F)F>>N#C/C=C(/O)C(=O)CC(F)F  -1
NC(=O)CC(=O)C(=O)CCCl>>N/C(O)=C\C(=O)C(=O)CCCl  10
N#CCC(=O)C(=O)CS>>N#C/C=C(\O)C(=O)CS  0
CC(C)CC(=O)C(=O)CCCl>>CC(C)/C=C(\O)C(=O)CCCl  4
CC(C)(C)CC(=O)C(=O)CBr>>CC(C)(C)/C=C(\O)C(=O)CBr  4
CC(=O)C(=O)CC(F)F>>C=C(O)C(=O)CC(F)F  4
NCC(=O)C(=O)CS>>NCC(=O)/C(O)=C/S  -1
CC(C)CC(=O)C(=O)CS(C)=O>>CC(C)CC(=O)/C([O-])=C\[S+](C)O  14
NC1=CNC(=O)C1>>NC1=CN=C(O)C1  11
O=C(CBr)C(=O)CCCl>>O=C(CCCl)/C(O)=C\Br  7
C#CCCC(=O)C(=O)CC=O>>C#CCCC(=O)C(=O)/C=C/O  2